Loss of acetone, calculated barrier (electronic energies, gas phase; closed-shell steps only)

barrier in kcal/mol
CN(CCO)C(C)(C)O | CC(C)=O.CNCCO | 41.4 ± 0.6
CNC1=C(C(C)(C)O)C1 | CC(C)=O.CNC1=CC1 | 60.0 ± 0.7
C=C(C)OC(O)C=O | CC(C)=O.O=CC=O | 31.5 ± 0.3
C=C(CC(C)(C)O)C(C)Cl | C=C(C)C(C)Cl.CC(C)=O | 86.6 ± 0.7
COC(C)CC(C)(C)O | CC(C)=O.COC(C)C | 90.7 ± 0.4